Computed reactions and their energies (gas phase, electronic energies; products apart; closed-shell steps only)

reactant: O=[N+]([O-])C/N=C\c1ccncc1
product: C=NC(ON=O)c1ccncc1
reaction energy: -1.8 ± 0.9 kcal/mol

reactant: O=[N+]([O-])C/N=C\c1ccncc1
product: [O-]/[N+](O)=C\N=C/c1ccncc1
reaction energy: +8.3 ± 0.8 kcal/mol

reactant: O=[N+]([O-])C/N=C\c1ccncc1
product: O=[N+]([O-])/C=N\[C@@H]1[C@H]2C=CN=C[C@H]21
reaction energy: +34.7 ± 0.8 kcal/mol

* * *

reactant: C=CCC/N=C/NC(C)=O
product: C=CCCN/C=N/C(C)=O
reaction energy: -0.3 ± 0.7 kcal/mol

reactant: C=CCC/N=C/NC(C)=O
product: C=CCC(N=C)NC(C)=O
reaction energy: +6.1 ± 0.7 kcal/mol

reactant: C=CCC/N=C/NC(C)=O
product: CC(=O)NC1CC=CCN1
reaction energy: -13.5 ± 0.7 kcal/mol

reactant: C=CCC/N=C/NC(C)=O
product: CC(=O)N[C@H]1N=CC[C@@H]1C
reaction energy: -18.1 ± 0.7 kcal/mol

reactant: C=CCC/N=C/NC(C)=O
product: C.C=CCC/N=C/N=C=O
reaction energy: +17.4 ± 0.7 kcal/mol

* * *

reactant: ClC/N=C/Br
product: C=NC(Cl)Br
reaction energy: +4.3 ± 0.3 kcal/mol

reactant: ClC/N=C/Br
product: Cl/C=N/CBr
reaction energy: -1.6 ± 0.3 kcal/mol

reactant: ClC/N=C/Br
product: Cl[CH-]/[NH+]=C/Br
reaction energy: +34.0 ± 0.3 kcal/mol

* * *

reactant: C=CC/C=N/CC(C)(C)C
product: C=C(C)C.C=CCCN=C
reaction energy: +28.4 ± 0.7 kcal/mol

reactant: C=CC/C=N/CC(C)(C)C
product: C=C/C=C/NCC(C)(C)C
reaction energy: -1.2 ± 0.7 kcal/mol

reactant: C=CC/C=N/CC(C)(C)C
product: C/C=C/C=N/CC(C)(C)C
reaction energy: -6.2 ± 0.7 kcal/mol